Lowest calculated barriers found (gas phase, electronic energies; reactants and products apart; closed-shell steps only; from a machine-learned potential)

reaction, barrier, reaction energy (kJ/mol)
FC1=C2CC2C1=C=S >> FC(=C=C=S)C1=CC1  127 ± 3  -87 ± 2
CO/C(Cl)=C\O.NNSC(=O)S >> CO/C(Cl)=C\OC(=O)S.NNS  237 ± 4  27 ± 4
C/C(O)=C/C=N\C(C)O >> CC(=O)/C=C\NC(C)O  121 ± 3  -62 ± 3
C/C(O)=C/C=N\C(C)O >> C/C(O)=C/C=N.CC=O  191 ± 3  18 ± 3
C/C(O)=C/C=N\C(C)O >> C.C/C(O)=C/C=N\C=O  380 ± 3  37 ± 3
C=CC#CC=O.OC1=C(F)N2CN12 >> C=C/C(=C\C=O)C1(F)C(=O)N2CN21  70 ± 4  -301 ± 4
C=CC#CC=O.OC1=C(F)N2CN12 >> C[C@@H](C#CC=O)[C@@]1(F)C(=O)N2CN21  72 ± 4  -246 ± 4
C=CC#CC=O.OC1=C(F)N2CN12 >> O=CC1=C=CC[C@@]2(F)N3CN3[C@@]12O  81 ± 4  -213 ± 4
C=CC#CC=O.OC1=C(F)N2CN12 >> O=CC1=C=CC[C@@]2(O)N3CN3[C@@]12F  118 ± 4  -187 ± 4
C=CC#CC=O.OC1=C(F)N2CN12 >> C=CC1=C=CO[C@@]2(F)N3CN3[C@@]12O  126 ± 5  -131 ± 4
C/C(=C\N)C(C)N1ON1C >> C/N=[N+](/[O-])C(C)/C(C)=C/N  115 ± 9  -145 ± 3
C/C(=C\N)C(C)N1ON1C >> C/C(=C\N)C(C)/N=[N+](/C)[O-]  123 ± 9  -185 ± 3
C/C(=C\N)C(C)N1ON1C >> C/C=C(/C)C(N)[N+]1(C)[N-]O1  209 ± 3  146 ± 3
C#C/C(O)=N/O.C/C(C=O)=N/O >> C/C(=N/O)C1OC=C=C(O)N1O  109 ± 4  43 ± 4
C#C/C(O)=N/O.C/C(C=O)=N/O >> C#C/C(=N/O)OC(O)/C(C)=N\O  151 ± 4  -24 ± 4
C#C/C(O)=N/O.C/C(C=O)=N/O >> C#CC(O)(NO)O/N=C(/C)C=O  165 ± 4  -6 ± 4
C#C/C(O)=N/O.C/C(C=O)=N/O >> C#CC(O)(N=O)OC/C(C)=N\O  214 ± 4  58 ± 4
CCC(=C=O)N[SiH3] >> CCC1(C=O)N[SiH2]1  122 ± 2  20 ± 2
CCC(=C=O)N[SiH3] >> O=CC1(N[SiH3])CC1  207 ± 2  -3 ± 2
CCC(=C=O)N[SiH3] >> C=C.OC#CN[SiH3]  285 ± 2  232 ± 2
CCC(=C=O)N[SiH3] >> OC1=C(N[SiH3])CC1  344 ± 2  21 ± 2
C1NC2CN1O2.N=C=C(O)ON >> C1NC2CN1O2.N=CC(=O)ON  72 ± 4  -177 ± 4
COC1=C(C)/C(=C(\C)OP)S1 >> COC(=S)C(C)=C=C(C)OP  115 ± 3  -11 ± 3
COC1=C(C)/C(=C(\C)OP)S1 >> COC1=C(C)C(/C(C)=[O+]\[PH-])S1  176 ± 3  105 ± 3
COC1=C(C)/C(=C(\C)OP)S1 >> CO[C@@H]1SC([C@@]2(C)OP2)=C1C  251 ± 3  2 ± 3
C[C@@]12C[C@@H]1OCC2=N >> CC1=C(C)C(=N)CO1  231 ± 9  -96 ± 2
C[C@@]12C[C@@H]1OCC2=N >> CC1(C=O)CCC1=N  295 ± 9  -30 ± 2
C[C@@]12C[C@@H]1OCC2=N >> CC1(C(=N)CO)C=C1  336 ± 2  138 ± 2
C[C@@]12C[C@@H]1OCC2=N >> C[C@@]12[C@H]3[C@@H]1OC[C@]32N  372 ± 2  99 ± 2
C[C@@]12C[C@@H]1OCC2=N >> CO[C@H]1C[C@@]1(C)C#N  408 ± 2  2 ± 2
C[C@@]12C[C@@H]1OCC2=N >> C[C@H]1C[C@@H]1OCC#N  415 ± 3  17 ± 2
C/C(NN(C)C)=C(\C)N(O)F >> CC(=N\O)/C(C)=N/N(C)C.F  8 ± 3  -189 ± 3
C/C(NN(C)C)=C(\C)N(O)F >> CC(=N/O)/C(C)=N/N(C)C.F  36 ± 3  -172 ± 3
C/C(NN(C)C)=C(\C)N(O)F >> C=NC.CC(=N)C(C)N(O)F  184 ± 4  -25 ± 3
CC(O)(F)C(=O)O >> CC(=O)C(=O)O.F  143 ± 2  41 ± 2
CC(O)(F)C(=O)O >> CC(=O)F.O.[C-]#[O+]  216 ± 2  65 ± 2
CC(O)(F)C(=O)O >> C=C(O)C(=O)O.F  231 ± 2  65 ± 2
CC(O)(F)C(=O)O >> C.O=C(O)C(=O)F  389 ± 2  59 ± 2